Computed reactions and their energies (gas phase, electronic energies; relative to separate molecules; products apart, ions in contact; from a machine-learned potential)

reaction, reaction energy (kJ/mol)
FC(F)(F)c1ccc(CN=C=S)cc1.NO>>NOC(=S)NCc1ccc(C(F)(F)F)cc1  -77 ± 5
CC(=O)NCN=C=S.NO>>CC(O)(NCN=C=S)ON  +6 ± 3
NO.O=CCN=C=S>>ONC(O)CN=C=S  -80 ± 2
NO.O=CCN=C=S>>O=CC/N=C(/S)NO  -11 ± 2
NO.O=CCN=C=S>>CN=C=S.O=CNO  -53 ± 2
NO.S=C=NCc1ccco1>>NO/C(S)=N\Cc1ccco1  +6 ± 3
NO.S=C=NCc1ccco1>>NO[C@@H]1C=CO[C@H]1CN=C=S  -6 ± 3
NO.[SiH3]CN=C=S>>NO[SiH2]CN=C=S.[H][H]  -73 ± 2
NO.[SiH3]CN=C=S>>ON/C(S)=N\C[SiH3]  -8 ± 2
NO.[SiH3]CN=C=S>>NO/C(S)=N\C[SiH3]  -4 ± 2
NO.[SiH3]CN=C=S>>C=NC#[S+].N[SiH3].[OH-]  +138 ± 9
NO.[SiH3]CN=C=S>>ON[SiH2]CN=C=S.[H][H]  -28 ± 2
C#CCN=C=S.NO>>C#CC/N=C(/S)NO  -12 ± 2
C#CCN=C=S.NO>>C=C(CN=C=S)ON  -150 ± 2
C#CCN=C=S.NO>>NO/C=C/CN=C=S  -140 ± 2
C=C(C)CN=C=S.NO>>C=C(C)C/N=C(/S)ON  -7 ± 3
C=C(C)CN=C=S.NO>>CC(C)(CN=C=S)ON  -95 ± 3
C=C(C)CN=C=S.NO>>CC(CN=C=S)CNO  -82 ± 3
NO.S=C=NCc1ccc(Cl)cc1>>NOC(=S)NCc1ccc(Cl)cc1  -77 ± 4
NO.S=C=NCc1ccc(Cl)cc1>>ONC1(CN=C=S)C=CC(Cl)=CC1  +44 ± 4
Cc1ccc(CN=C=S)cc1.NO>>Cc1ccc(C/N=C(/S)ON)cc1  +9 ± 4
COCCN=C=S.NO>>COCC/N=C(/S)NO  +4 ± 3
COCCN=C=S.NO>>COCCNC(=S)ON  -80 ± 3
COCCN=C=S.NO>>COCC/N=C(/S)ON  +14 ± 3
NO.O=C(O)CN=C=S>>NOC(=S)NCC(=O)O  -89 ± 3
NO.O=C(O)CN=C=S>>NOC(=O)CN=C=S.O  -6 ± 3
CC#CCN=C=S.NO>>C/C(=[C-]\CN=C=S)[NH2+]O  +104 ± 3
CC#CCN=C=S.NO>>C/C=C(\CN=C=S)ON  -129 ± 3